Calculated start, saddle point and product (electronic energies, gas phase; ±0.6 kcal/mol)

NC1CN=N1 → C=N/N=C/N (ring opening)

Reactant (Å):
N 0.61 -0.63 -1.29
C 0.20 -0.51 0.07
C -0.86 0.55 0.41
N 0.17 1.09 1.34
N 1.07 0.27 1.02
H 0.93 0.25 -1.67
H 1.34 -1.32 -1.40
H 0.01 -1.49 0.49
H -1.07 1.25 -0.40
H -1.78 0.23 0.89

Transition state (Å), 25.4 kcal/mol above it:
N 0.66 -1.14 -1.06
C -0.22 -0.53 -0.22
C -0.34 1.27 0.62
N -0.56 0.37 1.65
N -0.13 -0.75 1.15
H 1.63 -1.13 -0.82
H 0.45 -1.17 -2.04
H -1.23 -0.44 -0.59
H 0.70 1.43 0.36
H -0.96 2.16 0.57

Product (Å), at -18.8 kcal/mol:
N 0.51 -1.87 -1.05
C -0.24 -0.84 -0.58
C -0.20 1.96 1.22
N -0.69 1.01 0.53
N 0.30 0.11 0.09
H 1.50 -1.75 -1.03
H 0.14 -2.40 -1.83
H -1.31 -0.88 -0.76
H 0.86 2.04 1.43
H -0.89 2.71 1.60

Changing bonds at start, saddle and product (Å; atoms numbered as listed): C2-C3 1.54, 1.99, 3.33


CN(C)[C@]1(C)C[C@H]1Br → C=CC(C)(Br)N(C)C

Reactant (Å):
C 0.81 1.79 0.10
N 0.14 0.65 0.71
C 1.03 0.01 1.67
C -0.44 -0.32 -0.19
C -1.66 -0.98 0.40
C 0.44 -1.17 -1.09
C -0.40 -0.08 -1.67
Br -1.90 -0.47 -2.79
H 1.68 1.51 -0.52
H 0.11 2.35 -0.51
H 1.17 2.44 0.89
H 0.52 -0.82 2.15
H 1.95 -0.38 1.20
H 1.32 0.72 2.43
H -1.42 -1.40 1.38
H -2.03 -1.78 -0.23
H -2.45 -0.25 0.53
H 1.51 -1.00 -1.10
H 0.14 -2.19 -1.26
H 0.11 0.79 -2.04

Transition state (Å), 22.2 kcal/mol above it:
C 0.89 1.81 0.08
N 0.11 0.72 0.63
C 0.37 0.43 2.03
C -0.33 -0.26 -0.18
C -1.18 -1.35 0.41
C 0.63 -1.35 -1.69
C -0.18 -0.19 -1.61
Br -2.09 -0.03 -2.65
H 1.84 1.45 -0.33
H 0.33 2.32 -0.70
H 1.09 2.52 0.87
H -0.39 -0.23 2.44
H 1.35 -0.03 2.16
H 0.34 1.37 2.59
H -0.63 -1.99 1.11
H -1.60 -1.96 -0.39
H -2.01 -0.89 0.94
H 1.54 -1.32 -2.27
H 0.27 -2.31 -1.37
H 0.28 0.70 -2.00

Product (Å), at -14.8 kcal/mol:
C 1.02 1.71 0.30
N 0.29 0.52 0.71
C -0.51 0.75 1.90
C -0.28 -0.24 -0.29
C -0.97 -1.50 0.19
C 1.02 -1.60 -1.93
C 0.59 -0.42 -1.50
Br -1.93 0.86 -1.18
H 1.83 1.45 -0.38
H 0.36 2.43 -0.19
H 1.46 2.17 1.18
H -0.80 -0.19 2.36
H 0.08 1.31 2.61
H -1.42 1.32 1.66
H -0.25 -2.12 0.73
H -1.35 -2.05 -0.66
H -1.80 -1.27 0.84
H 1.65 -1.66 -2.81
H 0.76 -2.53 -1.45
H 0.86 0.48 -2.03

Bond lengths, start to saddle to product (Å; atoms in order): C4-C6 1.52, 2.10, 2.50; C7-Br8 1.91, 2.18, 2.84; C4-Br8 2.98, 3.04, 2.17


C=C(O)N=C=C(CC)OC → C=C=O.CCC(C#N)OC (loss of ketene)

Reactant (Å):
C 2.19 3.29 -0.63
C 1.77 2.02 -0.54
O 2.57 0.98 -0.89
N 0.47 1.74 -0.06
C 0.10 0.56 0.00
C -0.36 -0.67 0.14
C -0.20 -1.46 1.40
C -1.55 -1.80 2.03
O -1.04 -1.33 -0.84
C -1.27 -0.57 -2.01
H 3.17 3.52 -0.99
H 1.51 4.07 -0.34
H 2.09 0.16 -0.72
H 0.33 -2.38 1.16
H 0.41 -0.90 2.10
H -2.17 -2.36 1.33
H -2.08 -0.89 2.30
H -1.42 -2.40 2.93
H -1.84 -1.20 -2.69
H -1.84 0.33 -1.78
H -0.33 -0.28 -2.48

Transition state (Å), 28.0 kcal/mol above it:
C 2.01 3.16 -0.62
C 1.55 1.92 -0.48
O 1.98 0.76 -0.72
N 0.07 1.93 0.17
C -0.41 0.84 0.26
C -0.15 -0.56 0.08
C 0.02 -1.40 1.32
C -1.30 -1.79 1.96
O -0.84 -1.24 -0.89
C -0.99 -0.52 -2.11
H 2.99 3.32 -1.04
H 1.39 3.99 -0.31
H 0.98 -0.12 -0.34
H 0.58 -2.28 1.02
H 0.64 -0.84 2.02
H -1.92 -2.34 1.25
H -1.85 -0.91 2.28
H -1.13 -2.42 2.83
H -1.45 -1.20 -2.82
H -1.64 0.35 -1.96
H -0.02 -0.19 -2.48

Product (Å), at -16.7 kcal/mol:
C 2.03 3.50 -0.70
C 2.29 2.24 -0.93
O 2.52 1.11 -1.13
N -0.59 1.80 0.43
C -0.36 0.68 0.28
C -0.03 -0.75 0.07
C -0.07 -1.52 1.39
C -1.44 -1.50 2.05
O -0.94 -1.34 -0.82
C -0.84 -0.81 -2.13
H 2.76 4.25 -0.96
H 1.08 3.74 -0.25
H 0.98 -0.78 -0.34
H 0.24 -2.54 1.16
H 0.68 -1.08 2.05
H -2.19 -1.94 1.39
H -1.74 -0.48 2.29
H -1.42 -2.07 2.97
H -1.52 -1.38 -2.75
H -1.12 0.24 -2.15
H 0.18 -0.91 -2.51

Changing bonds at start, saddle and product (Å; atoms numbered as listed): C2-N4 1.41, 1.61, 3.22; O3-H13 0.97, 1.38, 2.56; C6-H13 2.72, 1.29, 1.10